Computed reactions, easiest found (gas phase, electronic energies; products apart; closed-shell steps only; ±3 kJ/mol)

Reactions of CCCC(=S)C#CS

| product | reaction energy (kJ/mol) | barrier (kJ/mol) |
|---|---|---|
| CCCC1=C(C=S)S1 | 41 | 183 |
| CC/C=C(/S)C#CS | 15 | 243 |
| CC/C=C(\S)C#CS | 14 | 258 |

---

Reactions of C/C(CF)=C(\C)C1(O)CC1

| product | reaction energy (kJ/mol) | barrier (kJ/mol) |
|---|---|---|
| CCC(=O)/C(C)=C(/C)CF | -96 | 288 |
| C[C@H](CF)[C@]1(C)OC12CC2 | 57 | 299 |
| CC(=C1CC1)/C(C)=C\F.O | 82 | 318 |
| C=C(CF)/C(C)=C(\O)CC | -55 | 323 |
| C/C(CF)=C(\C)C1=CC1.O | 135 | 339 |